Computed reactions, easiest found (gas phase, no zero-point energy; relative to the pair in contact; products in contact; closed-shell steps only; ±2 kJ/mol)

Start: CC(=C=O)C(N)=O.[Br-]
  CBr.NC([O-])=C=C=O   reaction energy 200 kJ/mol; barrier 234 kJ/mol  (substitution at carbon)
  CC(=O)/C(Br)=C(/N)[O-]   reaction energy 89 kJ/mol; barrier 268 kJ/mol

Start: C=[NH2+].O=C=CCc1ccc(F)cc1
  C=N.[O+]#CCCc1ccc(F)cc1   reaction energy -2 kJ/mol; barrier 20 kJ/mol  (hydrogen transfer between molecules)

Start: CC#CC(C)=C=O.[NH4+]
  CC=C=C(C)C#[O+].N   reaction energy 7 kJ/mol; barrier 37 kJ/mol  (hydrogen transfer between molecules)
  CC#CC(C)C#[O+].N   reaction energy 37 kJ/mol; barrier 47 kJ/mol  (hydrogen transfer between molecules)